Computed reactions and their energies (gas phase, no zero-point energy; products apart; machine-learned potential, ±0.02 eV)

product, reaction energy (eV)

NCC(N)(O)SN
NCC(N)=O.NS	0.01
N/C=C(\N)O.NS	1.03
N=C(CN)SN.O	0.36